Calculated reactions, lowest barriers found (gas phase, electronic energies; relative to separate molecules; products apart, ions in contact; closed-shell steps only; machine-learned potential)

From CC/C=C\CO
  C=C/C=C/C.O   ΔE 5.4 ± 0.2 kcal/mol   barrier 65.5 ± 0.2 kcal/mol  (loss of water)
  CCCC1CO1   ΔE 8.6 ± 0.2 kcal/mol   barrier 72.2 ± 0.2 kcal/mol
  C=CC(O)CC   ΔE -3.1 ± 0.2 kcal/mol   barrier 72.7 ± 0.5 kcal/mol  ([1,3] shift of a group)
  C=C=CCC.O   ΔE 20.6 ± 0.3 kcal/mol   barrier 80.5 ± 0.2 kcal/mol  (loss of water)
  C.C=C/C=C\O   ΔE 12.2 ± 0.2 kcal/mol   barrier 81.2 ± 2.0 kcal/mol  (loss of methane)
From CC(C)CSN=C1CC1
  CC=C=NSCC(C)C   ΔE -10.9 ± 0.6 kcal/mol   barrier 62.3 ± 0.6 kcal/mol
  C=C/C=N\SCC(C)C   ΔE -20.5 ± 0.6 kcal/mol   barrier 76.5 ± 0.7 kcal/mol
  CC1(C)CSNC12CC2   ΔE -22.2 ± 0.7 kcal/mol   barrier 86.7 ± 0.7 kcal/mol
From C=C/C(O)=C1/OC1C
  C=CC(=O)/C(O)=C\C   ΔE -34.8 ± 0.3 kcal/mol   barrier 19.0 ± 2.0 kcal/mol
  CC1CC=C(O)C1=O   ΔE -59.5 ± 0.3 kcal/mol   barrier 23.4 ± 2.0 kcal/mol  ([1,5] shift of a group)
From CSC(C)CC=C=O
  CS[C@@]1(C)C[C@H]1C=O   ΔE 3.1 ± 0.6 kcal/mol   barrier 53.0 ± 2.1 kcal/mol
  CSC1CCC(=O)C1   ΔE -21.3 ± 0.6 kcal/mol   barrier 67.4 ± 0.6 kcal/mol
  C=CC=O.C=CSC   ΔE 22.8 ± 0.6 kcal/mol   barrier 67.5 ± 0.6 kcal/mol
  C[C@@H]1C[C@H]1C#[O+].C[S-]   ΔE 65.9 ± 2.1 kcal/mol   barrier 75.7 ± 2.1 kcal/mol
  CSC(C)CC#CO   ΔE 30.2 ± 0.6 kcal/mol   barrier 92.1 ± 0.6 kcal/mol
From CS/C(C)=C\O.CSC=C=CN
  CS[C@@H](C#CN)[C@@H](O)[C@@H](C)SC   ΔE -14.4 ± 0.9 kcal/mol   barrier 38.3 ± 0.9 kcal/mol  (addition)
  CS[C@@H](C)[C@@H](O)[C@H](C#CN)SC   ΔE -13.9 ± 0.9 kcal/mol   barrier 42.5 ± 0.8 kcal/mol  (addition)
  CS/C=C(\CN)O/C=C(/C)SC   ΔE -20.7 ± 0.8 kcal/mol   barrier 58.9 ± 0.9 kcal/mol  (addition)
From CPCC(O)(CF)SC
  CPCC(=O)CF.CS   ΔE 13.3 ± 0.6 kcal/mol   barrier 46.9 ± 0.6 kcal/mol  (loss of methanethiol)
  CP/C=C(\O)CF.CS   ΔE 19.8 ± 0.6 kcal/mol   barrier 58.9 ± 0.6 kcal/mol  (loss of methanethiol)
  CP/C=C(\CF)SC.O   ΔE 15.9 ± 0.6 kcal/mol   barrier 69.7 ± 0.6 kcal/mol  (loss of water)
  CPC/C(=C/F)SC.O   ΔE 15.0 ± 0.6 kcal/mol   barrier 71.3 ± 0.6 kcal/mol  (loss of water)
  CPCCC(O)(F)SC   ΔE -7.4 ± 0.6 kcal/mol   barrier 78.9 ± 0.6 kcal/mol
  CPC.CSC(=O)CF   ΔE 5.5 ± 0.6 kcal/mol   barrier 85.3 ± 0.6 kcal/mol